[R]CF with isoprene (addition): computed barriers against R (gas phase, electronic energies; relative to separate molecules; closed-shell steps only; lowest routes found; machine-learned potential)

R = silyl: C=CC(=C)C.FC[SiH3] → C/C=C(/C)CC(F)[SiH3]

barrier, reaction energy (kcal/mol)
R = H, 58.0 ± 2.1, -23.5 ± 0.5
R = silyl, 51.1 ± 2.1, -23.3 ± 0.6
R = bromo, 56.1 ± 2.1, -25.6 ± 0.6
R = acetoxy, 59.7 ± 2.1, -26.1 ± 0.8
R = chloro, 53.7 ± 2.1, -25.5 ± 0.6